Calculated reaction energies (electronic energies, gas phase; reactants and products apart; from a machine-learned potential)

**CCCOC(O)(C=O)CC**
* CCCOC(O)C(=O)CC, ΔE = -13 ± 2 kJ/mol
* CCC(=O)C=O.CCCO, ΔE = 59 ± 2 kJ/mol
* CCCO[C@@]1(CC)O[C@H]1O, ΔE = 61 ± 2 kJ/mol
* CC/C(O)=C\O.CCC=O, ΔE = 91 ± 2 kJ/mol
* CCCOC(=O)CC.[C-]#[O+].[H][H], ΔE = 36 ± 2 kJ/mol
* C/C=C(\O)C=O.CCCO, ΔE = 55 ± 2 kJ/mol
* CCCOC(=C=O)CC.O, ΔE = 125 ± 2 kJ/mol  (loss of water)


**CN(C)C(O)C#CCN**
* CNC.NCC#CC=O, ΔE = 65 ± 3 kJ/mol  (loss of dimethylamine)
* C#CC(O)N(C)C.C=N, ΔE = 104 ± 3 kJ/mol
* CN(C)C(O)/C=C1\CN1, ΔE = 27 ± 3 kJ/mol


**C=C(NS)OC(Cl)NN**
* C=C(NS)O/C=N\N.Cl, ΔE = 30 ± 3 kJ/mol  (loss of hydrogen chloride)
* C=C(NS)O/C=N/N.Cl, ΔE = 44 ± 3 kJ/mol  (loss of hydrogen chloride)
* CC(=O)NS.N/N=C\Cl, ΔE = -80 ± 3 kJ/mol
* C=C(O)NS.N/N=C\Cl, ΔE = 17 ± 3 kJ/mol
* C[C@@]1(O[C@@H](Cl)NN)NS1, ΔE = -4 ± 3 kJ/mol
* C/C(=N/S)OC(Cl)NN, ΔE = -53 ± 3 kJ/mol  ([1,3] hydrogen shift)
* C=C([N-]S)[OH+]C(Cl)NN, ΔE = 245 ± 3 kJ/mol  ([1,3] hydrogen shift)
* C=C=NS.NNC(O)Cl, ΔE = 90 ± 3 kJ/mol


**C=CCC1C=C1[C]O**
* C=CC/C=C\C#CO, ΔE = -219 ± 2 kJ/mol  (ring opening)
* C[C@@H]1C[C@H]2C=C2C1=O, ΔE = -239 ± 2 kJ/mol
* C=CCCC=C=C=O, ΔE = -278 ± 1 kJ/mol
* C=CCC1([C]O)C=C1, ΔE = 9 ± 1 kJ/mol  ([3,3] sigmatropic shift)


**BC1C=C1O.O=CC(O)O**
* B[C@@H]1C(=O)[C@@H]1[C@H](O)C(O)O, ΔE = -181 ± 3 kJ/mol  (addition)


**C/C=C1\CCN(SCS)O1**
* C/C=C(/[O-])CC/N=[S+]\CS, ΔE = 55 ± 9 kJ/mol  (ring opening)
* C/C=C1\CCN(S)O1.C=S, ΔE = 119 ± 3 kJ/mol